Reactions found by calculation (gas phase, electronic energies; reactants and products apart; closed-shell steps only; ±0.6 kcal/mol)

CO[CH:4]=[CH2:3].NCc1c[cH:2]nc[cH:1]1 → CO[C@H:4]1[C@H:1]2C=N[C@H:2](C=C2CN)[CH2:3]1 ([4+2] cycloaddition): formed C1–C4, C2–C3; Ea = 33.0 kcal/mol   energy change -4.0 kcal/mol

C=[CH:3]OC.NCc1c[cH:2]nc[cH:1]1 → C=[C:3](OC)[CH:1]1C=N[CH2:2]C=C1CN (addition): broken C3–H4; formed C1–C3, C2–H4; Ea = 60.6 kcal/mol   energy change 6.1 kcal/mol

CO[CH:4]=[CH2:3].NCc1c[cH:1]n[cH:2]c1 → CO[CH2:4][CH2:3][CH:1]1C=C(CN)C=[C:2]=N1 (addition): broken C2–H5; formed C1–C3, H5–C4; Ea = 98.5 kcal/mol   energy change 50.5 kcal/mol

CO[CH:4]=[CH2:3].NCOC([CH3:1])=[O:2] → CO[CH:4]([O:2]C(OCN)=[CH2:1])[CH3:3] (addition): broken C1–H5; formed O2–C4, H5–C3; Ea = 47.9 kcal/mol   energy change 10.9 kcal/mol

CO[CH:4]=[CH2:3].NC[C:1]#C[CH3:2] → CO[CH2:4][CH2:3][C:1](=C=[CH2:2])CN (addition): broken C2–H5; formed C1–C3, H5–C4; Ea = 34.6 kcal/mol   energy change -18.4 kcal/mol

CO[CH:4]=[CH2:3].NC[C:1]#C[CH3:2] → CO[CH:4]([C:1](=C=[CH2:2])CN)[CH3:3] (addition): broken C2–H5; formed C1–C4, H5–C3; Ea = 40.5 kcal/mol   energy change -21.8 kcal/mol

CO[CH:4]=[CH2:3].NCO[c:1]1cc[cH:2]cc1 → CO[C@@H:4]1[C@:1]2(OCN)C=C[C@@H:2](C=C2)[CH2:3]1 ([4+2] cycloaddition): formed C1–C4, C2–C3; Ea = 43.6 kcal/mol   energy change 10.9 kcal/mol

CO[CH:3]=[CH2:2].NC[SiH3:1] → CO[CH2:3][CH2:2][SiH2:1]CN (addition): broken Si1–H4; formed Si1–C2, H4–C3; Ea = 49.8 kcal/mol   energy change -27.8 kcal/mol

CO[CH:3]=[CH2:2].[SiH3]C[NH2:1] → CO[CH:3]([NH:1]C[SiH3])[CH3:2] (addition): broken N1–H4; formed N1–C3, H4–C2; Ea = 51.9 kcal/mol   energy change -22.3 kcal/mol

CO[CH:3]=[CH2:2].NC[SiH3:1] → CO[CH:3]([SiH2:1]CN)[CH3:2] (addition): broken Si1–H4; formed Si1–C3, H4–C2; Ea = 64.4 kcal/mol   energy change -23.8 kcal/mol

C=C[O:2][CH3:3].NC[SiH3:1] → C=C[O:2][SiH2:1]CN.[CH4:3] (exchange): broken Si1–H4, O2–C3; formed Si1–O2, H4–C3; Ea = 71.2 kcal/mol   energy change -43.1 kcal/mol

C[NH2:3].NCc1ccc([C:1]#[N:2])cc1 → C[NH:3][C:1](c1ccc(CN)cc1)=[NH:2] (addition): broken N3–H4; formed C1–N3, N2–H4; Ea = 49.5 kcal/mol   energy change -14.7 kcal/mol

C[NH2:3].N#Cc1ccc(CN)[cH:1][cH:2]1 → C[NH:3][CH:2]1C(C#N)=CC=C(CN)[CH2:1]1 (addition): broken N3–H4; formed C1–H4, C2–N3; Ea = 60.3 kcal/mol   energy change 12.2 kcal/mol

C[NH2:3].N#Cc1ccc(CN)[cH:1][cH:2]1 → C[NH:3][CH:1]1C(CN)=CC=C(C#N)[CH2:2]1 (addition): broken N3–H4; formed C1–N3, C2–H4; Ea = 63.5 kcal/mol   energy change 12.1 kcal/mol

C[NH2:3].N#C[c:1]1ccc(CN)c[cH:2]1 → C[NH:3][C:1]1(C#N)C=CC(CN)=C[CH2:2]1 (addition): broken N3–H4; formed C1–N3, C2–H4; Ea = 69.0 kcal/mol   energy change 17.9 kcal/mol

C[NH2:3].NC[C:1](N)=[O:2] → C[NH:3][C:1](N)(CN)[OH:2] (addition): broken N3–H4; formed C1–N3, O2–H4; Ea = 40.1 kcal/mol   energy change 0.4 kcal/mol

C[NH2:3].NC[C:1](=O)[NH2:2] → C[NH:3][C:1](=O)CN.[NH3:2] (exchange): broken C1–N2, N3–H4; formed C1–N3, N2–H4; Ea = 45.8 kcal/mol   energy change -5.5 kcal/mol

NC[C:1](N)=[O:2].N[CH3:3] → NC[C:1](N)([OH:2])[CH2:3]N (addition): broken C3–H4; formed C1–C3, O2–H4; Ea = 76.3 kcal/mol   energy change -2.6 kcal/mol

NC[C:1](=O)[NH2:2].N[CH3:3] → NC[C:1](=O)[CH2:3]N.[NH3:2] (exchange): broken C1–N2, C3–H4; formed C1–C3, N2–H4; Ea = 77.2 kcal/mol   energy change 9.5 kcal/mol

C[NH2:3].NCC[C:1]#[CH:2] → C[NH:3][C:1](CCN)=[CH2:2] (addition): broken N3–H4; formed C1–N3, C2–H4; Ea = 68.5 kcal/mol   energy change -39.3 kcal/mol